Isomers by computed energy, kJ/mol (gas phase, no zero-point energy; best shapes found; from a machine-learned potential, ±2 kJ/mol)

C=C(C)NPCC  0
CCP/C(C)=N/C  44
CCP/C(C)=N\C  45
CC/P=C(\C)CN  47
CC/P=C(/C)CN  50
C=C(CN)PCC  55
CCPC1(C)CN1  89
[CH2-]/[NH+]=C(\C)PCC  158